Calculated reactions (electronic energies, gas phase; relative to separate molecules)

C=NC(Br)[CH:2]=[CH2:1].C[CH:3]1C(N)=[C:4]1Cl → C=N[C@H](Br)[C@@H:2]([CH3:1])[C@:4]1(Cl)C(N)=[C:3]1C (addition): broken C3-H5; formed C1-H5, C2-C4; Ea = 22.0 ± 0.8 kcal/mol

C=N[CH:2](C=[CH2:1])[Br:3].CC1C([NH2:4])=[C:5]1Cl → C=N/[CH:2]=C/[CH2:1][C@:5]1(Cl)C(=[NH:4])[C@@H]1C.[BrH:3] (exchange): broken C2-Br3, N4-H6; formed C1-C5, Br3-H6; Ea = 23.3 ± 0.9 kcal/mol

C=CC(Br)[N:1]=[CH2:2].C[CH:3]1C(Cl)=[C:4]1N → C=C[C@@H](Br)[N:1]([CH3:2])[C@@:4]1(N)C(Cl)=[C:3]1C (addition): broken C3-H5; formed N1-C4, C2-H5; Ea = 29.7 ± 0.8 kcal/mol

* * *

C1N[C@@H:1]2[CH2:2][O:3][C@@H:4]2[SiH2:5]1 → C1N[CH:1]=[CH:4][CH2:2][O:3][SiH2:5]1 (rearrangement): broken C1-C2, O3-C4, C4-Si5; formed C2-C4, O3-Si5; Ea = 49.6 ± 2.1 kcal/mol

C1[C@H]2[NH:1]C[SiH2:4][C@H:3]2[O:2]1 → C1C2[NH+:1](C[SiH2:4][O:2]1)[CH-:3]2 (rearrangement): broken O2-C3, C3-Si4; formed N1-C3, O2-Si4; Ea = 52.6 ± 0.5 kcal/mol

C1N[C@@H]2[CH2:1][O:2][C@@H:3]2[SiH2:4]1 → C1N[C@@H]2[CH2:1][C@@H:3]2[O:2][SiH2:4]1 (rearrangement): broken C1-O2, C3-Si4; formed C1-C3, O2-Si4; Ea = 58.1 ± 2.1 kcal/mol

C1[C@H]2NC[SiH2:3][C@H:2]2[O:1]1 → C(C1NC[SiH:3]=[CH:2]1)[OH:1] (rearrangement): broken O1-C2, Si3-H4; formed O1-H4; Ea = 62.5 ± 0.5 kcal/mol

C1[SiH2][C@@H:3]2OC[C@@H:2]2[NH:1]1 → C1[SiH2][CH2:3]OC[CH:2]=[N:1]1 (rearrangement): broken N1-H4, C2-C3; formed C3-H4; Ea = 90.4 ± 0.6 kcal/mol

* * *

O[C@H:1]1C(F)=C[O:2][CH2:3][C@H:4]1P → O/[CH:1]=C(\F)C=[O:2].P[CH:4]=[CH2:3] (retro-[4+2] cycloaddition): broken C1-C4, O2-C3; Ea = 51.1 ± 0.6 kcal/mol

P[C@@H]1COC=[C:3]([F:4])[C@@H:2]1[OH:1] → PC1COC=[CH:3][C:2]1=[O:1].[FH:4] (loss of hydrogen fluoride): broken O1-H5, C2-H6, C3-F4; formed C3-H6, F4-H5; Ea = 95.9 ± 0.6 kcal/mol

* * *

C[C@@H](N)[C@@H:1]([OH:2])[CH2:3]C=[NH:4] → C(=[CH2:3])[NH2:4].CC(N)[CH:1]=[O:2] (fragmentation): broken C1-C3, O2-H5; formed N4-H5; Ea = 45.3 ± 0.6 kcal/mol

C[C@@H](N)[C@@H:1]([OH:2])[CH2:3]C=N → CC(N)/[CH:1]=[CH:3]/C=N.[OH2:2] (loss of water): broken C1-O2, C3-H4; formed O2-H4; Ea = 70.4 ± 0.6 kcal/mol

C[C@@H:1]([NH2:2])[C@@H:3](O)CC=N → C/[CH:1]=[C:3](\O)CC=N.[NH3:2] (loss of ammonia): broken C1-N2, C3-H4; formed N2-H4; Ea = 75.6 ± 0.6 kcal/mol

C[C@@H:1](N)[C@H:2](CC=N)[OH:3] → C/[C:1](N)=[CH:2]/CC=N.[OH2:3] (loss of water): broken C1-H4, C2-O3; formed O3-H4; Ea = 76.1 ± 0.6 kcal/mol

C[C@@H](N)[C@@H](O)[CH2:1][CH:2]=[NH:3] → C[C@@H](N)[C@@H](O)[CH3:1].[CH:2]#[N:3] (loss of hydrogen cyanide): broken C1-C2, N3-H4; formed C1-H4; Ea = 105.3 ± 0.6 kcal/mol

* * *

C=[C:3]([CH:2](C#[CH:1])CC)[OH:4] → C=[C:3]=[O:4].CC[CH:2]=C=[CH2:1] (loss of ketene): broken C2-C3, O4-H5; formed C1-H5; Ea = 47.6 ± 0.3 kcal/mol

C#C[CH:1](C(O)=[CH2:4])[CH2:2][CH3:3] → C#C/[CH:1]=C(\O)[CH3:4].[CH2:2]=[CH2:3] (loss of ethylene): broken C1-C2, C3-H5; formed C4-H5; Ea = 54.5 ± 0.3 kcal/mol

C=C(O)[CH:2](C#[CH:1])[CH2:3][CH3:4] → C=C(O)[CH:2]=C=[CH2:1].[CH2:3]=[CH2:4] (loss of ethylene): broken C2-C3, C4-H5; formed C1-H5; Ea = 55.9 ± 0.3 kcal/mol

C#CC(CC)C(=[CH2:1])[OH:2] → C#CC(CC)C([CH3:1])=[O:2] ([1,3] hydrogen shift): broken O2-H3; formed C1-H3; Ea = 58.6 ± 0.3 kcal/mol

CC[CH:2](C#[CH:1])[C:3](O)=[CH2:4] → CC[CH:2]=C=[CH2:1].O[C:3]#[CH:4] (fragmentation): broken C2-C3, C4-H5; formed C1-H5; Ea = 81.2 ± 0.3 kcal/mol

* * *

C[C@@H](F)[C@@](Br)(CN)C([NH2:1])=[O:2] → C[C@@H](F)[C@@](Br)(CN)C(=[NH:1])[OH:2] ([1,3] hydrogen shift): broken N1-H3; formed O2-H3; Ea = 50.4 ± 0.7 kcal/mol

NC[C@@](Br)(C(N)=O)[C@@H:2]([CH3:1])[F:3] → NCC(Br)(C(N)=O)[CH:2]=[CH2:1].[FH:3] (loss of hydrogen fluoride): broken C1-H4, C2-F3; formed F3-H4; Ea = 60.5 ± 0.7 kcal/mol

C[C@@H](F)[C@@:1](Br)(CN)[C:2](=O)[NH2:3] → C[C@@H](F)[C@@H:1](Br)CN.O=[C:2]=[NH:3] (loss of isocyanic acid): broken C1-C2, N3-H4; formed C1-H4; Ea = 86.7 ± 0.7 kcal/mol

* * *

C[CH:1]1[NH+:2]=C=[C:3]([O-])[O:4]1 → C[CH:1]=[O:4].O=[C:3]=C=[NH:2] (retro-[3+2] cycloaddition): broken C1-N2, C3-O4; Ea = 33.3 ± 0.5 kcal/mol

CC1OC([O-])=[C:2]=[NH+:1]1 → CC1OC(=O)[CH:2]=[N:1]1 ([1,2] hydrogen shift): broken N1-H3; formed C2-H3; Ea = 45.5 ± 0.5 kcal/mol

C[CH:1]1[NH+]=[C:2]=C([O-])O1 → C[C@@:1]12N[C@@H:2]1C(=O)O2 (rearrangement): broken C1-H3; formed C1-C2, C2-H3; Ea = 63.8 ± 0.5 kcal/mol

C[CH:1]1[NH+]=[C:2]=C([O-])[O:3]1 → C/[CH:1]=[NH+]\[C:2]1=C([O-])[O:3]1 ([1,3] shift of a group): broken C1-O3; formed C2-O3; Ea = 71.7 ± 2.1 kcal/mol

* * *

CCC#CC(=[O:1])[O:2][CH2:3][SH:4] → CCC#CC([OH:1])=[O:2].[CH2:3]=[S:4] (fragmentation): broken O2-C3, S4-H5; formed O1-H5; Ea = 29.7 ± 0.6 kcal/mol

CCC#C[C:1](OC[SH:3])=[O:2] → CCC#C[C:1]1([OH:2])OC[S:3]1 (rearrangement): broken S3-H4; formed C1-S3, O2-H4; Ea = 50.3 ± 0.6 kcal/mol

CC[C:1]#C[C:2](=O)[O:3][CH2:4]S → CC[CH:1]=C=[C:2]=O.S[CH:4]=[O:3] (fragmentation): broken C2-O3, C4-H5; formed C1-H5; Ea = 55.8 ± 0.6 kcal/mol

CC[C:1]#[C:2]C(=O)OC[SH:3] → CC/[CH:1]=[C:2]1\C(=O)OC[S:3]1 (rearrangement): broken S3-H4; formed C1-H4, C2-S3; Ea = 59.2 ± 2.1 kcal/mol

C[CH2:1]C#C[C:2](=O)[O:3]CS → C[CH:1]=C=C=[C:2]=O.SC[OH:3] (fragmentation): broken C1-H4, C2-O3; formed O3-H4; Ea = 75.0 ± 0.7 kcal/mol

SCOC(C#[C:2]C[CH3:1])=[O:3] → SCOC(=C=[C:2]1C[CH2:1]1)[OH:3] (rearrangement): broken C1-H4; formed C1-C2, O3-H4; Ea = 82.0 ± 0.7 kcal/mol